Computed reactant, transition state and product (gas phase, no zero-point energy; ±2 kJ/mol)

C=C(O)C/C(C)=C/[SiH3] → CC(=O)C/C(C)=C/[SiH3] ([1,3] hydrogen shift)

Start (Å)
C 0.531 -2.965 0.328
C 0.753 -1.911 -0.460
O 1.995 -1.520 -0.874
C -0.305 -1.009 -0.998
C -0.392 0.355 -0.345
C -1.273 1.313 -1.092
C 0.239 0.664 0.796
Si 0.137 2.300 1.665
H 1.340 -3.579 0.696
H -0.476 -3.220 0.616
H 2.647 -2.123 -0.506
H -1.276 -1.500 -0.901
H -0.131 -0.871 -2.068
H -0.832 1.548 -2.063
H -2.249 0.865 -1.286
H -1.428 2.246 -0.555
H 0.858 -0.107 1.244
H -1.262 2.666 1.976
H 0.708 3.393 0.850
H 0.890 2.220 2.931

Saddle point (Å), 244 kJ/mol above the start
C 0.776 -2.840 0.344
C 0.824 -1.826 -0.646
O 2.000 -1.795 -1.160
C -0.243 -0.922 -1.158
C -0.393 0.373 -0.383
C -1.315 1.346 -1.057
C 0.243 0.629 0.769
Si 0.101 2.205 1.742
H 1.422 -2.613 1.188
H -0.151 -3.328 0.616
H 2.012 -2.882 -0.470
H -1.195 -1.459 -1.122
H -0.041 -0.685 -2.204
H -0.895 1.662 -2.012
H -2.279 0.880 -1.267
H -1.493 2.233 -0.453
H 0.899 -0.140 1.163
H -1.309 2.527 2.051
H 0.670 3.351 1.002
H 0.839 2.046 3.009

Product (Å), -45 kJ/mol from the start
C 0.352 -2.779 0.216
C 0.879 -1.819 -0.818
O 2.019 -1.872 -1.223
C -0.089 -0.776 -1.329
C -0.230 0.418 -0.408
C -1.423 1.273 -0.716
C 0.650 0.696 0.566
Si 0.568 2.160 1.707
H -0.199 -2.243 0.988
H -0.345 -3.469 -0.264
H 1.170 -3.342 0.654
H -1.076 -1.229 -1.464
H 0.256 -0.435 -2.305
H -1.414 1.570 -1.766
H -2.346 0.714 -0.550
H -1.458 2.176 -0.110
H 1.498 0.026 0.683
H -0.775 2.309 2.303
H 0.887 3.416 0.997
H 1.549 1.970 2.791

Changing bonds at start, saddle and product (Å; atoms numbered as listed): O3–H11 0.96, 1.29, 2.53; C1–H11 2.43, 1.48, 1.09


C[C@@H]1C(=O)[C@@]1(F)Cl → C/C=C(\F)Cl.[C-]#[O+] (retro-[2+1] cycloaddition)

Start (Å)
C -1.235 -0.064 -0.741
C -0.174 -0.507 0.239
C 0.415 0.485 1.174
O 0.260 1.244 2.080
C 1.281 -0.008 0.074
F 1.550 0.798 -0.973
Cl 2.578 -1.118 0.403
H -2.215 -0.133 -0.276
H -1.220 -0.696 -1.627
H -1.073 0.966 -1.050
H -0.237 -1.529 0.596

Saddle point (Å), 124 kJ/mol above the start
C -1.294 -0.052 -0.602
C -0.099 -0.756 -0.039
C 0.730 0.814 1.040
O 0.278 1.376 1.949
C 1.162 -0.098 -0.020
F 1.645 0.561 -1.140
Cl 2.467 -1.053 0.687
H -2.194 -0.293 -0.040
H -1.463 -0.315 -1.647
H -1.165 1.034 -0.577
H -0.135 -1.780 0.293

Product (Å), -116 kJ/mol from the start
C -1.359 -0.491 -0.961
C -0.188 -1.030 -0.206
C 1.527 2.678 2.014
O 0.688 1.964 2.256
C 0.977 -0.407 -0.110
F 1.222 0.768 -0.693
Cl 2.338 -0.982 0.754
H -2.208 -0.351 -0.292
H -1.668 -1.191 -1.736
H -1.127 0.461 -1.427
H -0.271 -1.978 0.304

Bond lengths, start to saddle to product (Å; atoms in order): C2–C3 1.48, 2.08, 4.65; C3–C5 1.48, 1.46, 3.79